Computed reactions and barriers (gas phase, electronic energies; reactants and products apart; closed-shell steps only; machine-learned potential)

FC1C[NH:2]C1=[O:1].S[CH:4]=[O:3] → F[C@H]1C[N:2]=C1[O:1][C@@H:4](S)[OH:3] (addition): broken N2-H5; formed O1-C4, H5-O3; ΔE 0.43 ± 0.03 eV   barrier 1.13 ± 0.03 eV


N[C@@:1]1(N=[S:2])[C@H](Br)CC[O:3]1 → N[C:1]1=N[S:2][O:3]CCC1Br ([1,3] shift of a group): broken C1-O3; formed S2-O3; ΔE -0.83 ± 0.09 eV   barrier 1.79 ± 0.09 eV

Br[C@@H]1CCO[C@]1([NH2:1])[N:2]=[S:3] → Br[C@@H]1CCO[C@@]12[NH:1][N:2]2[SH:3] (rearrangement): broken N1-H4; formed N1-N2, S3-H4; ΔE 0.89 ± 0.09 eV   barrier 2.29 ± 0.09 eV

S=N[C@:2]1([NH2:1])[C@H](Br)CC[O:3]1 → S=N[C:2](C(Br)CC[OH:3])=[NH:1] (rearrangement): broken N1-H4, C2-O3; formed O3-H4; ΔE 0.38 ± 0.09 eV   barrier 2.37 ± 0.09 eV

N[C@]1(N=S)OC[CH2:1][C@H:2]1[Br:3] → NC1(N=S)OC[CH:1]=[CH:2]1.[BrH:3] (loss of hydrogen bromide): broken C1-H4, C2-Br3; formed Br3-H4; ΔE 0.86 ± 0.09 eV   barrier 2.54 ± 0.09 eV


FC(F)C#CSN=C=[C:2]=C[OH:1] → FC(F)C#CSN=C=[CH:2]C=[O:1] ([1,3] hydrogen shift): broken O1-H3; formed C2-H3; ΔE -0.81 ± 0.03 eV   barrier 1.75 ± 0.03 eV


C=C=C(OC)C(=[S:1])[O:2][N:3](C)[CH3:4] → C=C=C(OC)C([SH:1])=[O:2].C[N:3]=[CH2:4] (fragmentation): broken O2-N3, C4-H5; formed S1-H5; ΔE -1.03 ± 0.03 eV   barrier 1.38 ± 0.03 eV

CN(C)OC(=S)[C:2](=C=[CH2:1])[O:3][CH3:4] → CN(C)OC(=S)[C:2]#C[CH3:1].[O:3]=[CH2:4] (loss of formaldehyde): broken C2-O3, C4-H5; formed C1-H5; ΔE 0.40 ± 0.03 eV   barrier 2.32 ± 0.03 eV


C[CH:1]([SiH2:2]N)[C:3](C)(C)[NH2:4] → C[CH:1]=[C:3](C)C.N[SiH2:2][NH2:4] (fragmentation): broken C1-Si2, C3-N4; formed Si2-N4; ΔE -0.03 ± 0.02 eV   barrier 1.80 ± 0.02 eV

CC(C)(N)[CH:1](C)[SiH2:2][NH2:3] → CC(C)(N)[CH2:1]C.[SiH2:2]=[NH:3] (fragmentation): broken C1-Si2, N3-H4; formed C1-H4; ΔE 2.23 ± 0.02 eV   barrier 3.59 ± 0.02 eV

CC([SiH2]N)[C:1](C)([CH3:2])[NH2:3] → CC([SiH2]N)[C:1](C)=[NH:3].[CH4:2] (loss of methane): broken C1-C2, N3-H4; formed C2-H4; ΔE 0.50 ± 0.02 eV   barrier 3.61 ± 0.09 eV

C[CH:1]([SiH2:2]N)[C:3](C)(C)N → C[CH2:1][SiH:2](N)[C:3](C)(C)N (rearrangement): broken C1-C3, Si2-H4; formed C1-H4, Si2-C3; ΔE -0.18 ± 0.02 eV   barrier 4.63 ± 0.09 eV


N=[C:3]=[C:4]1NCO1.N[C:1]1=[C:2](O)C1 → N=[C:3]1[C@:1]2(N)C[C@:2]2(O)[C@@:4]12NCO2 ([2+2] cycloaddition): formed C1-C3, C2-C4; ΔE -3.23 ± 0.03 eV   barrier 0.11 ± 0.03 eV


COC(C)(C)[OH:1].F[C:2]1=[CH:3]PC1 → COC(C)(C)[O:1][C@H:3]1PC[C@@H:2]1F (addition): broken O1-H4; formed O1-C3, H4-C2; ΔE -0.63 ± 0.03 eV   barrier 2.99 ± 0.03 eV


CC(=O)[N:3]1C[CH2:4]1.Cl[C:1]1=[CH:2]OCC1 → CC(=O)[N:3]1C[CH2:4][C@@:1]2(Cl)CCO[C@H:2]21 (two become one): broken N3-C4; formed C1-C4, C2-N3; ΔE -2.75 ± 0.04 eV   barrier 2.17 ± 0.04 eV


CCCC[CH:3]([S:2]N=[CH2:1])[CH3:4] → CCCC[CH:3]=[CH2:4].N([CH3:1])=[S:2] (fragmentation): broken S2-C3, C4-H5; formed C1-H5; ΔE 1.82 ± 0.09 eV   barrier 2.52 ± 0.03 eV

C=[N:1][S:2][CH:3](C)CCCC → C=[NH:1].CCCC[C:3](C)=[S:2] (fragmentation): broken N1-S2, C3-H4; formed N1-H4; ΔE 0.58 ± 0.03 eV   barrier 2.69 ± 0.03 eV

C=N[S:1][CH:2](CCCC)[CH3:3] → C=N[SH:1].CCCC[CH:2]=[CH2:3] (fragmentation): broken S1-C2, C3-H4; formed S1-H4; ΔE 1.21 ± 0.03 eV   barrier 3.16 ± 0.03 eV

CC[CH2:3]CC(C)S[N:2]=[CH2:1] → CC[C@H:3]1C[C@@H](C)S[NH:2][CH2:1]1 (rearrangement): broken C3-H4; formed C1-C3, N2-H4; ΔE -0.72 ± 0.03 eV   barrier 4.05 ± 0.03 eV


C(=[CH2:1])[NH:2]CC1CC1 → C(/[CH3:1])=[N:2]\CC1CC1 ([1,3] hydrogen shift): broken N2-H3; formed C1-H3; ΔE -0.17 ± 0.02 eV   barrier 2.79 ± 0.02 eV

C(=[CH2:1])[NH:2][CH2:3][CH:4]1CC1 → C([CH3:1])=[NH:2].C1C[C:4]1=[CH2:3] (fragmentation): broken N2-C3, C4-H5; formed C1-H5; ΔE 1.18 ± 0.02 eV   barrier 2.83 ± 0.02 eV

C=CNC[CH:1]1[CH2:2][CH2:3]1 → C=CNC[CH2:1][CH:2]=[CH2:3] (rearrangement): broken C1-C3, C2-H4; formed C1-H4; ΔE -0.21 ± 0.02 eV   barrier 3.10 ± 0.09 eV

C=CN[CH2:1][CH:2]1C[CH2:3]1 → C=CN/[CH:1]=[CH:2]/C[CH3:3] (rearrangement): broken C1-H4, C2-C3; formed C3-H4; ΔE -0.42 ± 0.02 eV   barrier 3.38 ± 0.09 eV


CC[S:1][CH:2](Cl)[O:3][CH:4]=N → CC[S:1][CH:4]=N.Cl[CH:2]=[O:3] (fragmentation): broken S1-C2, O3-C4; formed S1-C4; ΔE 0.20 ± 0.02 eV   barrier 2.28 ± 0.03 eV

CCS[CH:1](Cl)[O:2]C=[NH:3] → CCS[CH:1](Cl)[NH:3]C=[O:2] ([1,3] shift of a group): broken C1-O2; formed C1-N3; ΔE -0.78 ± 0.02 eV   barrier 2.62 ± 0.02 eV

CCSC(Cl)[O:1][CH:2]=[NH:3] → CCSC(Cl)[OH:1].[CH:2]#[N:3] (loss of hydrogen cyanide): broken O1-C2, N3-H4; formed O1-H4; ΔE 0.34 ± 0.02 eV   barrier 2.68 ± 0.02 eV

N=COC(Cl)[S:3][CH2:2][CH3:1] → N=COC(Cl)[SH:3].[CH2:1]=[CH2:2] (loss of ethylene): broken C1-H4, C2-S3; formed S3-H4; ΔE 1.14 ± 0.02 eV   barrier 3.29 ± 0.02 eV


S[C@:1]12C=C[C@H:2]1C2 → S[C:1]1=CC=[CH:2]C1 (ring opening): broken C1-C2; ΔE -2.05 ± 0.02 eV   barrier 1.01 ± 0.09 eV